Calculated reactions, lowest barriers found (gas phase, electronic energies; reactants and products apart; closed-shell steps only; machine-learned potential)

Reactant: C=NN=C=C=C(F)CC
Product: C#N.CC/C(F)=C/C#N
Barrier: 93 ± 3 kJ/mol
Reaction energy: -225 ± 3 kJ/mol

Reactant: C=NN=C=C=C(F)CC
Product: C=NN=C=C=C=CC.F
Barrier: 287 ± 3 kJ/mol
Reaction energy: +83 ± 3 kJ/mol

Reactant: C=NN=C=C=C(F)CC
Product: C=NNC#CC1(F)CC1
Barrier: 335 ± 3 kJ/mol
Reaction energy: +42 ± 3 kJ/mol

Reactant: CC(C)=C(C)C1OS1
Product: CC(C)=C(C)/C=[O+]\[S-]
Barrier: 131 ± 9 kJ/mol
Reaction energy: +76 ± 2 kJ/mol

Reactant: CC(C)=C(C)C1OS1
Product: CC(C)=C(C)C=S=O
Barrier: 138 ± 2 kJ/mol
Reaction energy: -70 ± 2 kJ/mol

Reactant: CC(C)=C(C)C1OS1
Product: CC(C)=C(C)SC=O
Barrier: 187 ± 9 kJ/mol
Reaction energy: -140 ± 2 kJ/mol

Reactant: CC(C)=C(C)C1OS1
Product: CC(C)=C(C)C(=O)S
Barrier: 202 ± 9 kJ/mol
Reaction energy: -159 ± 2 kJ/mol

Reactant: C1=NPCC1
Product: C1=CN=PC1.[H][H]
Barrier: 200 ± 1 kJ/mol
Reaction energy: +128 ± 1 kJ/mol

Reactant: C1=NPCC1
Product: C1CN=PC1
Barrier: 272 ± 2 kJ/mol
Reaction energy: +7 ± 1 kJ/mol

Reactant: C1=NPCC1
Product: [C-]#[N+]PCC
Barrier: 325 ± 2 kJ/mol
Reaction energy: +54 ± 2 kJ/mol

Reactant: C1=NPCC1
Product: C/C=C\N=P
Barrier: 349 ± 2 kJ/mol
Reaction energy: +90 ± 1 kJ/mol

Reactant: CCC1CCCN1NOC
Product: C=O.CCC1CCCN1N
Barrier: 267 ± 9 kJ/mol
Reaction energy: -87 ± 3 kJ/mol

Reactant: CCC1CCCN1NOC
Product: CCC1CCCN1[NH+](C)[O-]
Barrier: 296 ± 3 kJ/mol
Reaction energy: +22 ± 3 kJ/mol

Reactant: CCC1CCCN1NOC
Product: CCC1CCCN1C.N=O
Barrier: 297 ± 3 kJ/mol
Reaction energy: +27 ± 9 kJ/mol

Reactant: C[N+]1=C([C@](C)(N)Br)[C@]12[BH2-]C2
Product: C=C1[BH2-][NH2+]C(C)(Br)/C1=N/C
Barrier: 66 ± 3 kJ/mol
Reaction energy: -295 ± 3 kJ/mol

Reactant: C[N+]1=C([C@](C)(N)Br)[C@]12[BH2-]C2
Product: BC(=C)/C(=N/C)C(C)(N)Br
Barrier: 72 ± 3 kJ/mol
Reaction energy: -186 ± 3 kJ/mol

Reactant: CC[C@]1(OC)NNC[C@H]1S
Product: CCC1=NNCC1S.CO
Barrier: 220 ± 3 kJ/mol
Reaction energy: +17 ± 3 kJ/mol

Reactant: CC[C@]1(OC)NNC[C@H]1S
Product: CCC(NNCC=S)OC
Barrier: 328 ± 3 kJ/mol
Reaction energy: +78 ± 3 kJ/mol

Reactant: C#COC1CO/C1=C/Cl
Product: O=C=CC(Cl)C1=CCO1
Barrier: 109 ± 3 kJ/mol
Reaction energy: -156 ± 3 kJ/mol

Reactant: CC1CSC(Br)=C(Cl)C1
Product: C=C(Cl)C(=S)Br.C=CC
Barrier: 225 ± 3 kJ/mol
Reaction energy: +181 ± 3 kJ/mol

Reactant: CC1CSC(Br)=C(Cl)C1
Product: Cl[C@@]12C[C@@H](CS[C@H]1Br)C2
Barrier: 315 ± 9 kJ/mol
Reaction energy: +25 ± 3 kJ/mol

Reactant: CC1CSC(Br)=C(Cl)C1
Product: C=C(C)C/C(Cl)=C(\S)Br
Barrier: 318 ± 9 kJ/mol
Reaction energy: +86 ± 3 kJ/mol

Reactant: CC1CSC(Br)=C(Cl)C1
Product: C=C(C)CC(Cl)C(=S)Br
Barrier: 319 ± 3 kJ/mol
Reaction energy: +72 ± 3 kJ/mol

Reactant: CC1CSC(Br)=C(Cl)C1
Product: CC1C=C=C(Br)SC1.Cl
Barrier: 356 ± 3 kJ/mol
Reaction energy: +214 ± 3 kJ/mol

Reactant: CC1CSC(Br)=C(Cl)C1
Product: CC1CS/C(=C(/Cl)Br)C1
Barrier: 358 ± 3 kJ/mol
Reaction energy: +4 ± 3 kJ/mol

Reactant: CC1CSC(Br)=C(Cl)C1
Product: CC1CSC(Br)=C1CCl
Barrier: 408 ± 3 kJ/mol
Reaction energy: +3 ± 3 kJ/mol

Reactant: OCO/C=N/CC(F)CF
Product: C=O.O=CNCC(F)CF
Barrier: 78 ± 3 kJ/mol
Reaction energy: +21 ± 3 kJ/mol

Reactant: OCO/C=N/CC(F)CF
Product: C=O.O/C=N/CC(F)CF
Barrier: 232 ± 3 kJ/mol
Reaction energy: +70 ± 3 kJ/mol

Reactant: OCO/C=N/CC(F)CF
Product: C=C(F)C/N=C/OCO.F
Barrier: 306 ± 3 kJ/mol
Reaction energy: +61 ± 3 kJ/mol

Reactant: OCO/C=N/CC(F)CF
Product: C=NCOCO.F/C=C/F
Barrier: 339 ± 3 kJ/mol
Reaction energy: +192 ± 3 kJ/mol

Reactant: OCO/C=N/CC(F)CF
Product: OCO/C=N/C(CF)CF
Barrier: 380 ± 3 kJ/mol
Reaction energy: +14 ± 3 kJ/mol

Reactant: N[C@H]1CCC[C@H]2O[C@@]12Cl
Product: N[C@H]1CCC[C@H](Cl)C1=O
Barrier: 184 ± 3 kJ/mol
Reaction energy: -84 ± 3 kJ/mol

Reactant: N[C@H]1CCC[C@H]2O[C@@]12Cl
Product: N[C@H]1CCCC(=O)[C@H]1Cl
Barrier: 273 ± 9 kJ/mol
Reaction energy: -85 ± 3 kJ/mol

Reactant: N[C@H]1CCC[C@H]2O[C@@]12Cl
Product: Cl[C@]12C=CCC[C@H]1O2.N
Barrier: 317 ± 3 kJ/mol
Reaction energy: +74 ± 3 kJ/mol

Reactant: N[C@H]1CCC[C@H]2O[C@@]12Cl
Product: N=CCCC[C@H]1O[C@@H]1Cl
Barrier: 443 ± 3 kJ/mol
Reaction energy: +89 ± 3 kJ/mol

Reactant: C1CC23O[S+]2[C-]13.C=C1SC1(C)N
Product: C[C@]1(N)C(=S)C[C@]23CC[C@@]21SO3
Barrier: 48 ± 4 kJ/mol
Reaction energy: -313 ± 4 kJ/mol

Reactant: CNC(C)O.O=C1CS1
Product: CNC(C)OC(=O)CS
Barrier: 62 ± 3 kJ/mol
Reaction energy: -161 ± 3 kJ/mol

Reactant: CNC(C)O.O=C1CS1
Product: CC(O)NCC(=O)CS
Barrier: 167 ± 3 kJ/mol
Reaction energy: -113 ± 3 kJ/mol